Computed reactant, transition state and product (electronic energies, gas phase; ±0.7 kcal/mol)

CC#CC1CC(=O)N1 → C=C([O-])/[NH+]=C/C#CC (ring opening)

Reactant (Å):
O -0.915 -0.545 -3.494
C -0.884 -0.084 -2.387
N -1.509 -0.434 -1.217
C -0.866 0.599 -0.396
C -0.169 1.088 -1.698
C 0.009 0.099 0.657
C 0.727 -0.326 1.530
C 1.590 -0.843 2.586
H -2.004 -1.270 -0.956
H -1.582 1.310 0.012
H -0.465 2.072 -2.048
H 0.912 0.989 -1.687
H 1.110 -0.747 3.557
H 1.810 -1.895 2.416
H 2.532 -0.298 2.616

Transition state (Å), 47 kcal/mol above it:
O -1.549 -0.082 -3.536
C -0.911 0.250 -2.552
N -0.937 -0.426 -1.323
C -0.742 0.371 -0.237
C -0.003 1.358 -2.393
C -0.061 -0.106 0.895
C 0.523 -0.517 1.876
C 1.225 -1.002 3.055
H -1.095 -1.420 -1.255
H -1.265 1.310 -0.195
H -0.031 2.177 -3.098
H 0.907 1.188 -1.837
H 0.618 -0.867 3.948
H 1.461 -2.060 2.952
H 2.157 -0.457 3.191

Product (Å), at 39 kcal/mol:
O -1.620 -0.119 -3.145
C -0.759 0.595 -2.635
N -0.243 -0.076 -1.324
C -0.132 0.473 -0.170
C -0.127 1.777 -2.863
C 0.147 -0.250 1.011
C 0.381 -0.840 2.040
C 0.658 -1.555 3.277
H -0.221 -1.089 -1.392
H -0.261 1.548 -0.142
H -0.405 2.362 -3.724
H 0.688 2.103 -2.238
H -0.137 -1.380 3.998
H 0.734 -2.624 3.092
H 1.595 -1.208 3.708

Changing bonds at start, saddle and product (Å; atoms numbered as listed): C4–C5 1.56, 2.48, 2.99


CN1C(C)(C)[C@@H]2BC[C@@]1(F)B2 → CC(C)=[N+](C)C1(F)BC=[BH-]C1 (ring opening)

Reactant (Å):
C 1.948 0.025 -1.084
N 0.782 0.468 -0.340
C 0.997 0.644 1.117
F 2.330 0.865 1.381
B 0.201 -0.558 1.790
C -1.109 -0.371 0.954
B -1.331 1.144 1.312
C 0.092 1.796 1.535
C -0.440 -0.375 -0.484
C -0.143 -1.836 -0.837
C -1.347 0.227 -1.549
H 2.361 -0.937 -0.757
H 1.677 -0.057 -2.136
H 2.729 0.773 -0.999
H 0.476 -1.265 2.702
H -1.947 -1.059 1.001
H -2.379 1.688 1.462
H 0.305 2.715 0.987
H 0.199 2.009 2.611
H 0.554 -2.287 -0.126
H 0.283 -1.928 -1.836
H -1.068 -2.412 -0.807
H -2.282 -0.328 -1.620
H -1.572 1.268 -1.316
H -0.856 0.199 -2.522

Transition state (Å), 24 kcal/mol above it:
C 2.054 -0.738 -0.508
N 0.975 0.237 -0.397
C 0.936 0.760 0.999
F 2.165 1.344 1.240
B 0.495 -0.586 1.859
C -0.917 -0.812 1.470
B -1.444 0.595 1.396
C -0.229 1.656 1.337
C -0.205 -0.072 -0.939
C -0.359 -1.361 -1.685
C -1.199 0.968 -1.357
H 1.851 -1.600 0.142
H 2.163 -1.065 -1.535
H 2.968 -0.260 -0.177
H 1.229 -1.079 2.660
H -1.533 -1.690 1.624
H -2.591 0.938 1.423
H -0.320 2.553 0.722
H -0.029 2.010 2.354
H 0.092 -2.199 -1.163
H 0.099 -1.269 -2.674
H -1.417 -1.558 -1.827
H -2.215 0.615 -1.199
H -1.063 1.931 -0.892
H -1.052 1.089 -2.436

Product (Å), at 9 kcal/mol:
C 2.240 -0.590 -0.435
N 0.861 -0.084 -0.311
C 0.581 0.539 1.048
F 1.851 1.013 1.410
B 0.009 -0.591 2.059
C -1.316 -0.156 2.521
B -1.602 1.210 1.974
C -0.394 1.711 1.040
C -0.007 -0.323 -1.237
C 0.410 -0.940 -2.538
C -1.469 -0.078 -1.086
H 2.272 -1.404 -1.147
H 2.906 0.213 -0.734
H 2.536 -0.949 0.543
H 0.672 -1.576 2.255
H -1.956 -0.700 3.207
H -2.565 1.906 2.153
H -0.665 2.058 0.040
H 0.125 2.550 1.508
H 0.421 -2.028 -2.445
H 1.387 -0.608 -2.872
H -0.328 -0.684 -3.294
H -1.782 -0.100 -0.045
H -1.741 0.878 -1.532
H -1.989 -0.857 -1.643

Bond lengths, start to saddle to product (Å; atoms in order): C6–C9 1.59, 2.62, 3.98